Computed activation energies (gas phase, electronic energies; relative to separate molecules; closed-shell steps only; from a machine-learned potential)

**C/C(Cl)=N/O.CC(=S)C(C)=S**

| product | barrier (kcal/mol) |
|---|---|
| C=C(SC(C)(Cl)NO)C(C)=S | 30.6 ± 0.8 |
| C/C(Cl)=N/O[SH+]/C(C)=C(\C)[S-] | 32.4 ± 2.1 |
| CC(=S)[C@H](C)S[C@](C)(Cl)N=O | 32.7 ± 0.8 |
| CC(=S)C(C)(S)O/N=C(/C)Cl | 35.0 ± 0.8 |
| CC(=S)C(C)SO/N=C(/C)Cl | 48.0 ± 0.8 |

* * *

**CNC(N=O)C(F)=S**

| product | barrier (kcal/mol) |
|---|---|
| C=N.O/N=C\C(F)=S | 46.6 ± 2.1 |
| C=N.O/N=C/C(F)=S | 47.4 ± 2.1 |
| CN/C(=N/O)C(F)=S | 52.7 ± 0.6 |
| CN/C(N=O)=C(\F)S | 54.1 ± 0.6 |

* * *

**NC/C(CCl)=C(\F)S**

| product | barrier (kcal/mol) |
|---|---|
| C=C(CN)C(F)=S.Cl | 24.4 ± 0.6 |
| C=C(CN)C(F)(S)Cl | 48.4 ± 0.6 |
| F.NCC(=C=S)CCl | 49.3 ± 0.6 |
| NCC(CCl)C(F)=S | 55.5 ± 0.6 |
| NC/C(=C/Cl)C(F)=S.[H][H] | 61.5 ± 0.6 |
| N/C=C(\CCl)C(F)=S.[H][H] | 66.5 ± 0.6 |

* * *

**C=CC(CCl)C(C)=C=NC**

| product | barrier (kcal/mol) |
|---|---|
| C=NC1=C(C)C(CCl)CC1 | 70.4 ± 0.7 |
| C=C1/C(=N/C)CCC1CCl | 70.4 ± 2.1 |
| C=CC(CCl)/C(C)=C\N=C | 76.0 ± 0.7 |
| C=C=CCCl.CC#CNC | 79.1 ± 0.7 |

* * *

**CC#CNF.PC=C=C1NN1**

| product | barrier (kcal/mol) |
|---|---|
| CC(=C=N)C(C=P)=C1NN1.F | 24.9 ± 0.9 |

* * *

**CO/C(O)=C(\C)CF**

| product | barrier (kcal/mol) |
|---|---|
| CC(=C=O)CF.CO | 43.5 ± 0.6 |
| CC(C)(CF)C(=O)O | 51.2 ± 2.1 |

* * *

**N=CN[C@]1(O)CCO[C@H]1N**

| product | barrier (kcal/mol) |
|---|---|
| N=CN.NC1OCCC1=O | 21.8 ± 0.7 |
| N/C=N/[C@]1(O)CCO[C@H]1N | 51.0 ± 0.7 |
| N=CN.NC1OCC=C1O | 59.6 ± 0.7 |
| N=C/N=C1\CCOC1N.O | 62.9 ± 0.7 |
| N=CNC1=CCOC1N.O | 64.5 ± 0.7 |
| N[C@H]1N[C@@H]2OCC[C@@]2(O)N1 | 68.0 ± 0.7 |

* * *

**CN/C(C)=C(\C)CN(C)CO**

| product | barrier (kcal/mol) |
|---|---|
| C=O.CNC/C(C)=C(\C)NC | 38.5 ± 0.8 |